Calculated reaction energies (gas phase, electronic energies; closed-shell steps only; machine-learned potential, ±3 kJ/mol)

reactant: CC1=NCSC(C)/C1=C\O
product: CC1=C(CO)C(C)SC=N1
reaction energy: 2 kJ/mol

reactant: CC1=NCSC(C)/C1=C\O
product: C/C=C(CO)/C(C)=N\C=S
reaction energy: 84 kJ/mol